Loss of carbon dioxide, calculated (gas phase, electronic energies; products apart; closed-shell steps only; machine-learned potential)

(reaction energy, barrier; kJ/mol)
- CC(=O)ON(C(C)=O)C(=O)O → CC(=O)O/N=C(\C)O.O=C=O: 15 ± 3, 44 ± 3
- O=CN(C(=O)O)c1ccncc1 → O/C=N/c1ccncc1.O=C=O: 17 ± 4, 48 ± 4
- CC#CN(C=O)C(=O)O → CC#C/N=C/O.O=C=O: 7 ± 3, 49 ± 3
- C=CN(C(=O)O)c1ccc(Cl)cc1 → C/C=N/c1ccc(Cl)cc1.O=C=O: -21 ± 4, 144 ± 4
- C=CN(CC#N)C(=O)O → C/C=N/CC#N.O=C=O: -17 ± 3, 149 ± 3
- C=C(C)N(C(=O)O)c1cccs1 → C=C(C)/N=C1/CC=CS1.O=C=O: 20 ± 4, 154 ± 4
- C#CN(C(=O)O)P(C)C → C=C=NP(C)C.O=C=O: -78 ± 3, 157 ± 3
- CN(Br)C(=O)O → CNBr.O=C=O: -12 ± 2, 158 ± 2
- O=C(O)N(O)C1CC1 → O=C=O.ONC1CC1: -5 ± 2, 160 ± 2
- CC(C)(C)N(C(=O)O)C(=O)O → CC(C)(C)NC(=O)O.O=C=O: -59 ± 3, 162 ± 3
- CON(C(=O)O)C1CC1 → CONC1CC1.O=C=O: -10 ± 3, 164 ± 3
- CC(=O)ON(CN)C(=O)O → CC(=O)ONCN.O=C=O: -16 ± 3, 165 ± 3
- CN(N)C(=O)O → CNN.O=C=O: 20 ± 2, 165 ± 2
- O=C(O)N(Cl)c1ccc(Cl)cc1 → ClNc1ccc(Cl)cc1.O=C=O: -28 ± 4, 165 ± 4
- CP(C)N(C(=O)O)c1ccc(C(F)(F)F)cc1 → CP(C)Nc1ccc(C(F)(F)F)cc1.O=C=O: -15 ± 5, 180 ± 5
- O=C(O)N(c1ccc(Cl)cc1)c1cccs1 → Clc1ccc(Nc2cccs2)cc1.O=C=O: -12 ± 5, 181 ± 5
- O=C(O)N[N+](=O)[O-] → N[N+](=O)[O-].O=C=O: -50 ± 2, 183 ± 2
- CN(C(=O)O)[Si](C)(C)C → CN[Si](C)(C)C.O=C=O: 27 ± 3, 185 ± 3
- C[Si](C)(C)N(C(=O)O)c1cccs1 → C[Si](C)(C)Nc1cccs1.O=C=O: 9 ± 4, 193 ± 4
- Cc1ccc(N(C=O)C(=O)O)cc1 → Cc1ccc(NC=O)cc1.O=C=O: -27 ± 4, 206 ± 4
- COC(=O)N(C(=O)O)c1ccc(C#N)cc1 → COC(=O)/N=C1\C=CC(C#N)=CC1.O=C=O: 88 ± 5, 211 ± 5
- C=CN(B(O)O)C(=O)O → C=CNB(O)O.O=C=O: -1 ± 3, 226 ± 3
- O=C(O)Nc1ccncc1 → N=C1C=CN=CC1.O=C=O: 124 ± 3, 283 ± 3
- O=C(O)CN(C(=O)O)C(F)(F)F → CN(C(=O)O)C(F)(F)F.O=C=O: -32 ± 4, 325 ± 4
- CN(CC(=O)O)C(=O)O → CN(C)C(=O)O.O=C=O: -20 ± 3, 327 ± 3